Loss of hydrogen, calculated (gas phase, no zero-point energy; products apart; closed-shell steps only)

(reaction energy, barrier; kcal/mol)
[SiH3]/C=C\S → [H][H].[SiH2]=CC=S: 45.2 ± 0.3, 47.8 ± 0.3
CC(=O)N/C=C\S → CC(=O)/N=C/C=S.[H][H]: 44.6 ± 0.5, 70.2 ± 0.5
OCC/C=C/S → OC/C=C/C=S.[H][H]: 31.2 ± 0.4, 76.7 ± 0.4
COCC/N=C/S → COCCN=C=S.[H][H]: 13.8 ± 0.5, 77.5 ± 0.5
NC1([SiH3])CCOC1 → C1CC2(CO1)N[SiH2]2.[H][H]: 34.0 ± 0.5, 77.9 ± 0.5
C=CS → C=C=S.[H][H]: 34.5 ± 0.2, 95.3 ± 0.2